Easiest calculated reactions found for O=C1C=C(B(O)O)C(=O)O1, by partner (electronic energies, gas phase; reactants and products apart; ±4 kJ/mol)

| partner | products | barrier (kJ/mol) | reaction energy (kJ/mol) |
|---|---|---|---|
| dimethylamine | C[NH+](C)C1C(=O)OC(=O)C1=[B-](O)O | 5 | -16 |
| ozone | O=C1OC(=O)[C@@]2(B(O)O)OOO[C@@H]12 | 29 | -172 |
| formonitrile oxide | O=C1OC(=O)[C@@]2(B(O)O)ON=C[C@@H]12 | 32 | -144 |
| boron trifluoride | O=C1C=C(B(O)F)C(=O)O1.OB(F)F | 37 | 41 |
| 2-methoxybutadiene | COC1=CC[C@@]2(B(O)O)C(=O)OC(=O)[C@H]2C1 | 41 | -168 |
| methylborane | CBOC(=O)/C(=C\C=O)B(O)O | 54 | -133 |
| vinyl alcohol | O=CCC1(O)OC(=O)C=C1B(O)O | 89 | -47 |
| pyridine | O=C1OC(=O)[C@@]2(B(O)O)[C@@H]3C=C[C@@H](C=N3)[C@@H]12 | 94 | -10 |
| performic acid | O=C1OC(=O)[C@@]2(B(O)O)O[C@@H]12.O=CO | 96 | -155 |
| hydrogen chloride | O=C1OC(O)(Cl)C=C1B(O)O | 108 | 2 |
| pyrrole | O=C=C(B(O)O)[C@@H](C(=O)O)[C@@H]1C=CC=N1 | 118 | 45 |
| hydrazine | NNC1(O)OC(=O)C=C1B(O)O | 136 | -39 |
| methanethiol | CS[C@@H]1C(=O)OC(=O)[C@H]1B(O)O | 142 | -80 |
| acetic acid | CC(=O)O[C@@H]1C(=O)OC(=O)[C@H]1B(O)O | 144 | -28 |